Ring opening, calculated (gas phase, electronic energies; machine-learned potential, ±0.6 kcal/mol)

reaction energy in kcal/mol
CCC1=NCC1=N → C=NC(=C=N)CC: 9.7
ON(N=S)C1=CNN1Br → N=C/C(=N/Br)N(O)N=S: -37.4
BrC1=NOO1 → O=NC(=O)Br: -56.9
C[C@@H]1N2COC=C[C@@]12F → C[CH-][N+]1=C(F)C=COC1: 27.9
C=C1C[C@@H]2S[C@H]2[C@]1(C)F → C=C1CC=[S+][CH-]C1(C)F: -21.1
C#C[C@@H]1N[C@H]1CO → C#C[CH-]/[NH+]=C/CO: 14.9